Calculated reactions (electronic energies, gas phase; machine-learned potential, ±0.8 kcal/mol)

C=C(C)[C:1]1(NC=N)C(C)=C[O:2]1 → C=C(C)/[C:1](NC=N)=C(/C)C=[O:2] (ring opening): broken C1-O2; activation energy 16.8 kcal/mol

C=C(C)[C:1]1(NC=N)C(C)=C[O:2]1 → C=C(C)/[C:1](NC=N)=C(\C)C=[O:2] (ring opening): broken C1-O2; activation energy 20.7 kcal/mol

C=C(C)C1([NH:1]C=[NH:2])OC=C1C → C=C(C)C1(/[N:1]=C/[NH2:2])OC=C1C ([1,3] hydrogen shift): broken N1-H3; formed N2-H3; activation energy 44.0 kcal/mol

CC1=COC1(N[CH:3]=[NH:4])C(=[CH2:1])[CH3:2] → CC1=COC12N[CH2:3][NH:4][CH2:1]C2=[CH2:2] (rearrangement): broken C2-H5; formed C1-N4, C3-H5; activation energy 55.1 kcal/mol

---

C[C@@:1]([O-])(O[C@H]1CN1)[OH:2] → C[C:1](=O)OC1CN1.[OH-:2] (dissociation): broken C1-O2; activation energy 21.0 kcal/mol